[R]CCOC(C)=O (loss of ketene): computed barriers against R (electronic energies, gas phase; products apart; closed-shell steps only; lowest routes found; from a machine-learned potential, ±0.5 kcal/mol)

R = tert-butyl: CC(=O)OCCC(C)(C)C → C=C=O.CC(C)(C)CCO

R,barrier relative to R = H / kcal/mol,reaction energy / kcal/mol
methoxy,-0.6,38.6
chloro,-0.3,38.9
isopropyl,-0.3,41.3
fluoro,-0.2,39.2
amino,-0.2,39.0
methyl,-0.2,41.4
bromo,-0.1,39.1
2-thienyl,-0.1,39.7
fluoromethyl,0.0,40.4
ethynyl,0.0,39.6
H,0.0,41.3
cyano,0.1,39.7
hydroxy,0.1,40.4
propargyl,0.2,40.9
tert-butyl,0.2,41.7
ethyl,0.2,41.4
cyclopropyl,0.3,40.8
mercapto,0.3,39.5
trimethylsilyl,0.4,41.7
chloromethyl,0.4,40.6
phenyl,0.4,40.3
methoxymethyl,0.6,40.9
methylthio,0.6,39.5
aminomethyl,0.6,38.0
propynyl,0.6,39.6
isopropenyl,0.7,40.4
4-cyanophenyl,0.7,40.6
dimethylphosphino,0.7,40.4
silyl,0.8,41.4
oxiranyl,0.8,39.7
cyclobutyl,0.8,41.5
2-furyl,1.1,40.0
difluoromethyl,1.1,40.2
trifluoromethyl,1.2,40.0
acetamido,1.4,39.5
hydroxymethyl,1.4,40.0
dimethylamino,1.4,38.8
acetoxy,1.5,40.2
methylsulfonyl,1.7,39.0
2-oxopropyl,2.1,41.0
dihydroxyboryl,2.3,40.9
(R = H: 76.8 kcal/mol)